Easiest reactions found, calculated (gas phase, no zero-point energy; products apart; closed-shell steps only; from a machine-learned potential)

{
 "reactant": "C1CN2COCC12",
 "reactions_kcal_mol": [
  {
   "product": "C1=NCOC1.C=C",
   "reaction_energy": 12,
   "barrier": 60,
   "error": 2,
   "type": "retro-[2+2] cycloaddition"
  },
  {
   "product": "C=CCOCN=C",
   "reaction_energy": 11,
   "barrier": 71,
   "error": 2
  }
 ]
}

{
 "reactant": "C=C1C=CBO1",
 "reactions_kcal_mol": [
  {
   "product": "C#C/C=C\\BO",
   "reaction_energy": 26,
   "barrier": 88,
   "error": 1
  },
  {
   "product": "B1CC2(C=C2)O1",
   "reaction_energy": 56,
   "barrier": 96,
   "error": 1
  },
  {
   "product": "B1O[C][C@H]2C[C@@H]12",
   "reaction_energy": 66,
   "barrier": 100,
   "error": 1
  },
  {
   "product": "Cc1ccbo1",
   "reaction_energy": 58,
   "barrier": 103,
   "error": 1,
   "type": "[1,5] hydrogen shift"
  },
  {
   "product": "C=C/C=C\\B=O",
   "reaction_energy": -8,
   "barrier": 104,
   "error": 1
  },
  {
   "product": "BOC(=C)C#C",
   "reaction_energy": 51,
   "barrier": 112,
   "error": 1
  },
  {
   "product": "C#COBC=C",
   "reaction_energy": 51,
   "barrier": 141,
   "error": 1
  }
 ]
}

{
 "reactant": "C=C(N=O)C(N)/C=N/O",
 "reactions_kcal_mol": [
  {
   "product": "NC1C=[N+](O)C/C1=N/[O-]",
   "reaction_energy": 29,
   "barrier": 35,
   "error": 1,
   "type": "ring closure (ring of 5)"
  },
  {
   "product": "C=C(N=O)C(N)C#N.O",
   "reaction_energy": -29,
   "barrier": 63,
   "error": 1,
   "type": "loss of water"
  },
  {
   "product": "C/C(=N/[O-])C(N)C#[N+]O",
   "reaction_energy": 40,
   "barrier": 69,
   "error": 2,
   "type": "[1,4] hydrogen shift"
  },
  {
   "product": "C[C@]1(N=O)[C@H](N)[C@H]1N=O",
   "reaction_energy": 20,
   "barrier": 70,
   "error": 2
  }
 ]
}